Calculated reactions, lowest barriers found (electronic energies, gas phase; reactants and products apart; closed-shell steps only)

{
 "reactant": "CO/C(N)=C(/C)SC",
 "reactions_kj_mol": [
  {
   "product": "CO.CSC(C)=C=N",
   "barrier": 233,
   "reaction_energy": 102,
   "error": 2,
   "type": "loss of methanol"
  },
  {
   "product": "COC(=N)C(C)SC",
   "barrier": 234,
   "reaction_energy": -62,
   "error": 2,
   "type": "[1,3] hydrogen shift"
  }
 ]
}

{
 "reactant": "CO[C@H]1C[C@@]12C[C@H](Cl)C2",
 "reactions_kj_mol": [
  {
   "product": "CO[C@H]1C[C@]12C=CC2.Cl",
   "barrier": 259,
   "reaction_energy": 106,
   "error": 3,
   "type": "loss of hydrogen chloride"
  },
  {
   "product": "CO[C@H]1C[C@@]12C=CC2.Cl",
   "barrier": 261,
   "reaction_energy": 104,
   "error": 3,
   "type": "loss of hydrogen chloride"
  },
  {
   "product": "C=C(OC)[C@@H]1C[C@H](Cl)C1",
   "barrier": 302,
   "reaction_energy": -64,
   "error": 9
  },
  {
   "product": "COCCC1=CC(Cl)C1",
   "barrier": 308,
   "reaction_energy": -22,
   "error": 9
  },
  {
   "product": "CO[C@@H](C)C1=C[C@H](Cl)C1",
   "barrier": 322,
   "reaction_energy": -31,
   "error": 9
  },
  {
   "product": "CO[C@H]1C[C@@]1(C)/C=C/Cl",
   "barrier": 339,
   "reaction_energy": -22,
   "error": 9
  }
 ]
}

{
 "reactant": "CC(=O)CBr.CO",
 "reactions_kj_mol": [
  {
   "product": "COC(C)(O)CBr",
   "barrier": 129,
   "reaction_energy": -53,
   "error": 2,
   "type": "addition"
  },
  {
   "product": "Br.COCC(C)=O",
   "barrier": 214,
   "reaction_energy": 14,
   "error": 2
  },
  {
   "product": "CBr.COC(C)=O",
   "barrier": 273,
   "reaction_energy": -65,
   "error": 2
  },
  {
   "product": "C.COC(=O)CBr",
   "barrier": 277,
   "reaction_energy": -58,
   "error": 2
  },
  {
   "product": "CC(O)(CO)CBr",
   "barrier": 334,
   "reaction_energy": -79,
   "error": 2,
   "type": "addition"
  }
 ]
}

{
 "reactant": "CC/C(F)=N/C(C)CC",
 "reactions_kj_mol": [
  {
   "product": "C/C=N/C(F)CC.C=C",
   "barrier": 258,
   "reaction_energy": 131,
   "error": 3,
   "type": "loss of ethylene"
  }
 ]
}

{
 "reactant": "C=P.CSCBr",
 "reactions_kj_mol": [
  {
   "product": "CSCCPBr",
   "barrier": 150,
   "reaction_energy": -185,
   "error": 2
  },
  {
   "product": "CPC(Br)SC",
   "barrier": 280,
   "reaction_energy": -123,
   "error": 2,
   "type": "addition"
  },
  {
   "product": "CPCSCBr",
   "barrier": 294,
   "reaction_energy": -120,
   "error": 2,
   "type": "addition"
  }
 ]
}

{
 "reactant": "F.N#CCBr",
 "reactions_kj_mol": [
  {
   "product": "N=C(F)CBr",
   "barrier": 197,
   "reaction_energy": -25,
   "error": 1,
   "type": "addition"
  },
  {
   "product": "Br.N#CCF",
   "barrier": 267,
   "reaction_energy": 39,
   "error": 2
  },
  {
   "product": "F/N=C/CBr",
   "barrier": 380,
   "reaction_energy": 169,
   "error": 1,
   "type": "addition"
  }
 ]
}